Computed reactions, easiest found (gas phase, no zero-point energy; products apart; closed-shell steps only; machine-learned potential)

Start: C=C(C)C(F)(/C=N/C)C(=C)O

| product | barrier (kcal/mol) | reaction energy (kcal/mol) | kind |
|---|---|---|---|
| C=N[C@@H]1C(C)(C)[C@@]1(F)C(=C)O | 56.2 ± 0.8 | 8.4 ± 0.8 |  |
| C=C(C)C(F)(/C=N/C)C(C)=O | 60.4 ± 0.8 | -11.8 ± 0.8 | [1,3] hydrogen shift |
| C/N=C/[C@@]1(F)C(=O)CC[C@@H]1C | 65.5 ± 2.1 | -28.4 ± 0.8 |  |
| C=C(C)C(=C=NC)C(=C)O.F | 70.2 ± 0.8 | 13.1 ± 0.8 | loss of hydrogen fluoride |
| C=C1CC[C@@H](O)[C@@]1(F)/C=N/C | 73.4 ± 2.1 | -12.0 ± 0.8 |  |
| C/N=C/[C@@]1(F)C(O)=CC[C@@H]1C | 105.8 ± 0.8 | -22.4 ± 0.8 |  |

Start: CC(C)=CC(C)(C)C(C)O

| product | barrier (kcal/mol) | reaction energy (kcal/mol) | kind |
|---|---|---|---|
| C=CO.CC(C)=CC(C)C | 62.3 ± 0.4 | 21.2 ± 0.4 |  |
| CC(C)=CC(C)C.CC=O | 87.6 ± 0.4 | 12.0 ± 0.4 | loss of acetaldehyde |

Start: N[C@@H]1N[C@@H]1CS

| product | barrier (kcal/mol) | reaction energy (kcal/mol) | kind |
|---|---|---|---|
| N=CC(N)CS | 43.9 ± 0.5 | -13.7 ± 0.4 |  |
| N/C=[NH+]\[CH-]CS | 51.4 ± 0.5 | 20.4 ± 0.4 | ring opening |
| N=CNCCS | 86.5 ± 0.4 | -21.4 ± 0.4 |  |

Start: N/C(OCl)=C(\C=O)CCl

| product | barrier (kcal/mol) | reaction energy (kcal/mol) | kind |
|---|---|---|---|
| N=C(OCl)/C(=C\O)CCl | 4.2 ± 0.6 | -1.2 ± 0.6 | [1,5] hydrogen shift |

Start: CC(C)CCOC(C)N

| product | barrier (kcal/mol) | reaction energy (kcal/mol) | kind |
|---|---|---|---|
| CC(C)CCO.CC=N | 57.6 ± 0.6 | 16.9 ± 0.6 |  |
| C=COCCC(C)C.N | 78.0 ± 0.6 | 19.5 ± 0.6 | loss of ammonia |
| C=C(C)C.COC(C)N | 90.0 ± 0.6 | 23.0 ± 0.6 |  |
| C.CC(C)CCOC=N | 93.7 ± 2.1 | 8.9 ± 0.6 | loss of methane |
| CC(C)CCOCCN | 121.0 ± 0.6 | 8.1 ± 0.6 |  |

Start: C=C(C)/C(=C/CF)CC(=S)Cl

| product | barrier (kcal/mol) | reaction energy (kcal/mol) | kind |
|---|---|---|---|
| C[C@@]12C[C@@](Cl)(C/C1=C\CF)S2 | 34.0 ± 0.8 | -9.7 ± 0.8 |  |

Start: CC(Cl)CCP(C)F

| product | barrier (kcal/mol) | reaction energy (kcal/mol) | kind |
|---|---|---|---|
| C=CCCP(C)F.Cl | 57.1 ± 0.6 | 22.4 ± 0.6 | loss of hydrogen chloride |
| C/C=C\CP(C)F.Cl | 57.3 ± 0.6 | 19.9 ± 0.6 | loss of hydrogen chloride |
| C=PCCC(C)Cl.F | 66.6 ± 0.6 | 42.4 ± 0.6 | loss of hydrogen fluoride |
| C/P=C\CC(C)Cl.F | 66.7 ± 0.6 | 41.0 ± 0.6 | loss of hydrogen fluoride |
| C=CC(C)Cl.CPF | 74.7 ± 0.6 | 33.0 ± 0.6 |  |
| CP(F)CCCCCl | 75.8 ± 0.6 | 3.5 ± 0.6 |  |

Start: CC(=O)[NH2+]CN=C=N

| product | barrier (kcal/mol) | reaction energy (kcal/mol) | kind |
|---|---|---|---|
| CC(=O)N(C#[NH+])CN | 15.2 ± 0.6 | 1.7 ± 0.6 | [1,3] shift of a group |